Computed reactions, easiest found (gas phase, no zero-point energy; products apart; closed-shell steps only; machine-learned potential)

{"reactant": "C=C1CN2[C@@]1(N)[C@]2(C)P", "reactions_ev": [{"product": "C=C=C(N)C(C)(P)N=C", "barrier": 1.06, "reaction_energy": 0.01, "error": 0.03}, {"product": "C=C1CN[C@@]2(C)P[C@@]12N", "barrier": 1.49, "reaction_energy": -1.39, "error": 0.09}, {"product": "CC(=P)N1CC(C)=C1N", "barrier": 1.93, "reaction_energy": -0.68, "error": 0.03}, {"product": "C[C@]1(P)C(=N)[C@@]2(C)CN12", "barrier": 2.17, "reaction_energy": -0.33, "error": 0.03}, {"product": "C=C1CNC(C)(P)C1=N", "barrier": 2.5, "reaction_energy": -1.44, "error": 0.03}]}

---

{"reactant": "N#C[C@@H]1[C@H](O)[C@@H]1F", "reactions_ev": [{"product": "N=C=CC(F)C=O", "barrier": 1.43, "reaction_energy": 0.17, "error": 0.02}, {"product": "N#C/C=C\\C(O)F", "barrier": 1.56, "reaction_energy": -0.91, "error": 0.02}]}

---

{"reactant": "CC(=O)N(C#[NH+])CS", "reactions_ev": [{"product": "CC(=O)[SH+]CN=C=N", "barrier": 0.73, "reaction_energy": 0.58, "error": 0.02, "type": "[1,3] shift of a group"}, {"product": "C/C(O)=[N+]1\\[C]NSC1", "barrier": 2.17, "reaction_energy": 0.54, "error": 0.02}]}

---

{"reactant": "CC/C=C1\\CO[C@@H](C)[C@@H]1C", "reactions_ev": [{"product": "C=C(CCC)C(C)C(C)=O", "barrier": 3.3, "reaction_energy": -0.14, "error": 0.09}, {"product": "CC[C@H]1[C@@H]2CO[C@@H](C)[C@]12C", "barrier": 3.31, "reaction_energy": 0.26, "error": 0.09}, {"product": "C=C.C=C1CO[C@@H](C)[C@@H]1C", "barrier": 3.55, "reaction_energy": 1.19, "error": 0.09, "type": "loss of ethylene"}, {"product": "CC/C=C(\\C=O)C(C)CC", "barrier": 4.19, "reaction_energy": 0.02, "error": 0.09}]}

---

{"reactant": "C[C@@H]1[C@H]2CC[C@H]2O[C@H]1F", "reactions_ev": [{"product": "C[C@H]([C@@H]1C=CC1)[C@@H](O)F", "barrier": 3.16, "reaction_energy": 0.71, "error": 0.03}, {"product": "CC(C(=O)F)C1CCC1", "barrier": 3.84, "reaction_energy": -0.38, "error": 0.09}, {"product": "C=C1[C@@H](C)[C@H](F)O[C@@H]1C", "barrier": 5.59, "reaction_energy": -0.19, "error": 0.03}]}

---

{"reactant": "CCC(O)(OC)SONC", "reactions_ev": [{"product": "CCC(=O)OC.CNOS", "barrier": 1.78, "reaction_energy": 0.07, "error": 0.03}, {"product": "CCC(=O)SONC.CO", "barrier": 1.88, "reaction_energy": 0.24, "error": 0.03, "type": "loss of methanol"}, {"product": "C/C=C(\\OC)SONC.O", "barrier": 3.01, "reaction_energy": 0.86, "error": 0.03, "type": "loss of water"}]}

---

{"reactant": "CCOCCCN", "reactions_ev": [{"product": "C=CCOCC.N", "barrier": 3.09, "reaction_energy": 0.67, "error": 0.02, "type": "loss of ammonia"}, {"product": "C=CCN.CCO", "barrier": 3.1, "reaction_energy": 0.73, "error": 0.02, "type": "loss of ethanol"}, {"product": "C=C.NCCCO", "barrier": 3.1, "reaction_energy": 0.68, "error": 0.02, "type": "loss of ethylene"}, {"product": "C=N.CCOCC", "barrier": 3.9, "reaction_energy": 0.9, "error": 0.09}, {"product": "CCOC(C)CN", "barrier": 4.42, "reaction_energy": -0.17, "error": 0.02}]}

---

{"reactant": "C=CN(C)C1(O)NO1", "reactions_ev": [{"product": "C=CN(C)C(=O)NO", "barrier": 1.02, "reaction_energy": -1.29, "error": 0.02}, {"product": "C/C=[N+](/C)C1([O-])NO1", "barrier": 1.22, "reaction_energy": 0.5, "error": 0.03, "type": "[1,5] hydrogen shift"}, {"product": "C/N=C/COC(=N)O", "barrier": 1.46, "reaction_energy": -2.19, "error": 0.02}, {"product": "C=CN(C)C(=O)ON", "barrier": 1.51, "reaction_energy": -1.36, "error": 0.02}, {"product": "C=CN(C)/C(O)=N/O", "barrier": 2.23, "reaction_energy": -0.95, "error": 0.03}]}